[R]C=C=C with hydrogen cyanide (addition): computed barriers for 11 substituents R (electronic energies, gas phase; relative to separate molecules; lowest routes found)

R = fluoro: C#N.C=C=CF → C#CC(F)C=N

R,barrier / kcal/mol,reaction energy / kcal/mol
dimethylphosphino,34.2 ± 0.6,-7.6 ± 0.6
dihydroxyboryl,35.0 ± 0.6,-5.8 ± 0.6
bromo,34.6 ± 0.4,-7.6 ± 0.4
methylsulfonyl,33.2 ± 0.6,-7.5 ± 0.6
fluoro,33.5 ± 0.4,-8.8 ± 0.4
methoxymethyl,33.2 ± 0.6,-7.9 ± 0.6
isopropyl,35.2 ± 0.6,-7.0 ± 0.6
allyl,33.9 ± 0.6,-7.8 ± 0.6
trimethylsilyl,35.4 ± 0.6,-6.9 ± 0.7
4-methoxyphenyl,35.1 ± 0.9,-3.7 ± 0.9
acetoxy,33.1 ± 0.6,-7.5 ± 0.6